Reactions found by calculation (electronic energies, gas phase; products apart)

BrC1=C[CH:2]([SH:1])C[CH2:3]1>>BrC1=[CH:3]C[CH:2]=C1.[SH2:1]
broken S1–C2, C3–H4; formed S1–H4
Ea = 203 ± 2 kJ/mol   ΔE = 74 ± 2 kJ/mol

Br[C:3]1=[CH:2]C([SH:1])CC1>>Br[C@H:3]1CC[C@@H]2[S:1][C@@H:2]21
broken S1–H4; formed S1–C2, C3–H4
Ea = 246 ± 2 kJ/mol   ΔE = -2 ± 2 kJ/mol

BrC1=C[CH:2]([SH:1])[CH2:3]C1>>BrC1=C[CH:2]=[CH:3]C1.[SH2:1]
broken S1–C2, C3–H4; formed S1–H4
Ea = 251 ± 9 kJ/mol   ΔE = 74 ± 2 kJ/mol

BrC1=C[CH:2]([SH:1])[CH2:3]C1>>Br/C(=C/[CH:2]=[S:1])C[CH3:3]
broken S1–H4, C2–C3; formed C3–H4
Ea = 324 ± 2 kJ/mol   ΔE = 47 ± 2 kJ/mol

BrC1=C[CH:2]([SH:1])[CH2:3]C1>>BrC1=C[CH2:2][CH:3]([SH:1])C1
broken S1–C2, C3–H4; formed S1–C3, C2–H4
Ea = 372 ± 2 kJ/mol   ΔE = 4 ± 2 kJ/mol

S[CH:1]1[CH:2]=C(Br)C[CH2:3]1>>S/[CH:1]=[CH:3]\CC(Br)=[CH2:2]
broken C1–C2, C3–H4; formed C2–H4
Ea = 389 ± 9 kJ/mol   ΔE = 72 ± 2 kJ/mol

C=[C:1]=N/N=C(/CC)[CH3:2]>>C=[CH:1]/N=N\C(CC)=[CH2:2]
broken C2–H3; formed C1–H3
Ea = 188 ± 2 kJ/mol   ΔE = 36 ± 2 kJ/mol

CC/C(=[N:3]/N=[C:2]=[CH2:1])[CH3:4]>>CCC([N:3]1N=[C:2]1[CH3:1])=[CH2:4]
broken C4–H5; formed C1–H5, C2–N3
Ea = 267 ± 2 kJ/mol   ΔE = 70 ± 2 kJ/mol

C/C(=[N:3]\[N:2]=C=[CH2:1])[CH2:4]C>>C([CH3:1])#[N:2].CC1=[N:3][CH:4]1C
broken N2–N3, C4–H5; formed C1–H5, N3–C4
Ea = 280 ± 2 kJ/mol   ΔE = -25 ± 2 kJ/mol

C=C=N/[N:1]=C(\C)[CH2:2]C>>C=C=N[NH:1]/C(C)=[CH:2]\C
broken C2–H3; formed N1–H3
Ea = 287 ± 2 kJ/mol   ΔE = 36 ± 2 kJ/mol

N([CH2:2][F:1])[PH2:3]>>[FH:1].[NH+](=[CH2:2])[PH-:3]
broken F1–C2, P3–H4; formed F1–H4
Ea = 201 ± 1 kJ/mol   ΔE = 134 ± 1 kJ/mol

P[NH:3][CH2:2][F:1]>>P[N:3]=[CH2:2].[FH:1]
broken F1–C2, N3–H4; formed F1–H4
Ea = 209 ± 1 kJ/mol   ΔE = 83 ± 1 kJ/mol

[F:1][CH2:2][NH:3][PH2:4]>>[CH2:2]=[NH:3].[F:1][PH2:4]
broken F1–C2, N3–P4; formed F1–P4
Ea = 244 ± 1 kJ/mol   ΔE = 55 ± 1 kJ/mol

FC[NH:1][PH2:2]>>FC[N:1]=[PH:2].[H:3][H:4]
broken N1–H3, P2–H4; formed H3–H4
Ea = 402 ± 1 kJ/mol   ΔE = 164 ± 1 kJ/mol

F[CH2:1][NH:2]P>>F/[CH:1]=[N:2]\P.[H:3][H:4]
broken C1–H3, N2–H4; formed H3–H4
Ea = 442 ± 1 kJ/mol   ΔE = 125 ± 1 kJ/mol

F[CH2:1][NH:2]P>>F/[CH:1]=[N:2]/P.[H:3][H:4]
broken C1–H3, N2–H4; formed H3–H4
Ea = 455 ± 1 kJ/mol   ΔE = 135 ± 1 kJ/mol

C/C(C#N)=N/[C@@H:1]1O[C@H:2]1C>>C/C(C#N)=N/[CH-:1]/[O+]=[CH:2]\C
broken C1–C2
Ea = 199 ± 3 kJ/mol   ΔE = 138 ± 9 kJ/mol

C/C(C#N)=N/[C@H:1]1[C@H](C)[O:2]1>>CC(C#N)=[N+]=[CH:1]C(C)[O-:2]
broken C1–O2
Ea = 214 ± 9 kJ/mol   ΔE = 211 ± 9 kJ/mol

C/C(C#N)=N/[C@@H]1[O:1][C@H:2]1[CH3:3]>>C/C(C#N)=N/C([OH:1])[CH:2]=[CH2:3]
broken O1–C2, C3–H4; formed O1–H4
Ea = 265 ± 3 kJ/mol   ΔE = -33 ± 3 kJ/mol

C/C(C#[N:1])=N/[C@@H:2]1O[C@H:3]1C>>CC1=C=[N:1][CH:3](C)O[CH:2]=N1
broken C2–C3; formed N1–C3
Ea = 322 ± 3 kJ/mol   ΔE = 75 ± 3 kJ/mol

C[CH:1]1NC[SiH2:2]1>>C/[CH:1]=[NH+]\C[SiH2-:2]
broken C1–Si2
Ea = 168 ± 2 kJ/mol   ΔE = 150 ± 1 kJ/mol

CC1[NH:1]C[SiH2:2]1>>CC1[NH2+:1]C[SiH-:2]1
broken Si2–H3; formed N1–H3
Ea = 220 ± 1 kJ/mol   ΔE = 119 ± 2 kJ/mol

C1[SiH2][CH:2]([CH3:1])[NH:3]1>>C([SiH2][CH:2]=[CH2:1])[NH2:3]
broken C1–H4, C2–N3; formed N3–H4
Ea = 271 ± 1 kJ/mol   ΔE = -36 ± 1 kJ/mol

CN(C)[CH:1]([NH2:2])[N:3]=C=[NH:4]>>C(#[N:3])[NH2:4].CN(C)[CH:1]=[NH:2]
broken C1–N3, N2–H5; formed N4–H5
Ea = 48 ± 2 kJ/mol   ΔE = 12 ± 2 kJ/mol

C[N:1](C)C(N)N=C=[NH:2]>>C[NH+:1](C)C(N)N=C=[N-:2]
broken N2–H3; formed N1–H3
Ea = 131 ± 2 kJ/mol   ΔE = 42 ± 2 kJ/mol

CN(C)[CH:1](N=C=[NH:3])[NH2:2]>>CN(C)/[CH:1]=N/C#[N:3].[NH3:2]
broken C1–N2, N3–H4; formed N2–H4
Ea = 148 ± 2 kJ/mol   ΔE = -22 ± 2 kJ/mol